[R]C1=CC(=O)OC1=O with methylborane (addition): computed barriers against R (gas phase, electronic energies; relative to separate molecules; lowest routes found; ±3 kJ/mol)

R = cyclopropyl: BC.O=C1C=C(C2CC2)C(=O)O1 → CB[C@@H]1C(=O)OC(=O)[C@H]1C1CC1

| R | barrier (kJ/mol) | reaction energy (kJ/mol) |
|---|---|---|
| propargyl | 6 | -135 |
| cyclopropyl | 0 | -125 |
| methyl | 0 | -129 |
| ethynyl | 17 | -126 |
| aminomethyl | -1 | -135 |
| cyclobutyl | 4 | -132 |